Easiest reactions found, calculated (electronic energies, gas phase; relative to separate molecules; from a machine-learned potential, ±0.6 kcal/mol)

C=CO.O=C(O)CCN=C=S
* O=CCC(=S)NCCC(=O)O, barrier 19.6 kcal/mol, ΔE -25.7 kcal/mol  (addition)
* CC(O)OC(=O)CCN=C=S, barrier 23.7 kcal/mol, ΔE -20.0 kcal/mol  (addition)

C=CO.CCCN=C=S
* CC/C=N\C(=S)C(C)O, barrier 37.4 kcal/mol, ΔE -11.4 kcal/mol  (addition)
* CC/C=N/C(=S)C(C)O, barrier 37.6 kcal/mol, ΔE -12.9 kcal/mol  (addition)
* CC/C=N\C(=S)CCO, barrier 41.8 kcal/mol, ΔE -7.2 kcal/mol  (addition)
* CC/C=N/C(=S)CCO, barrier 42.3 kcal/mol, ΔE -8.8 kcal/mol  (addition)
* CCC/N=C/SCC=O, barrier 46.6 kcal/mol, ΔE -8.8 kcal/mol  (addition)